Loss of acetaldehyde, calculated barrier and reaction energy (gas phase, electronic energies; products apart; closed-shell steps only; machine-learned potential, ±0.6 kcal/mol)

barrier, reaction energy in kcal/mol
C#CN(OCC)C(C)CC | C=C=NC(C)CC.CC=O | 27 | -43
C=COC(=C)SC(C)=S | C#CSC(C)=S.CC=O | 61 | +22
C=CC(CC(C)=O)[Se]C | C=CC(=C)[Se]C.CC=O | 70 | +27
C=C=C(OCC)C(C)O | CC#CC(C)O.CC=O | 49 | +5
CCC(OC)(SN)C(C)=O | C/C=C(/OC)SN.CC=O | 81 | +28
CCOC(F)(Cl)/N=C\S | CC=O.F/C(Cl)=N\CS | 56 | +17
CCOC(F)(Cl)/N=C\S | CC=O.F/C(Cl)=N/CS | 56 | +15